Isomers by computed energy, kJ/mol (electronic energies, gas phase; best shapes found; from a machine-learned potential, ±3 kJ/mol)

isomer,energy
C=C1OS(=O)NC1=C(C)C,0
C=C(C)/C(=N/SO)C(C)=O,10
C=C(C)/C(N[S+]=O)=C(\C)[O-],31